Calculated relative energies of isomers, kcal/mol (gas phase, no zero-point energy; best shapes found; machine-learned potential, ±0.7 kcal/mol)

CCC1=NCC(=N)CN1 < CCC1=NN=C(C)CN1 < C=C1CNC(CC)=NN1 < C=C1CNC(CC)=[NH+][N-]1 < C=C1[CH-]NC(CC)=N[NH2+]1
0.0, 14.6, 19.0, 40.1, 71.2

N=C(CN)C(=O)C1=C(Cl)C1 < C=N/C(N)=C(\O)C1=C(Cl)C1 < NC1(C(=O)C2=C(Cl)C2)CN1 < C=[NH+]/C(N)=C(\[O-])C1=C(Cl)C1 < NC1(/C(O)=C2C=C/2Cl)CN1
0.0, 6.2, 12.8, 17.1, 30.5

CO[C@@](C)(C=O)[C@H](C)C=N < CO[C@H]1NC=C[C@@]1(C)OC < C#C[C@@](C)(OC)[C@H](N)OC
0.0, 4.9, 33.3

Nc1ccc(C(Cl)CCC[O-])cc1 < Nc1ccc([C-](Cl)CCCO)cc1 < Nc1ccc(C(Cl)C[CH-]CO)cc1 < Nc1ccc(C(Cl)CC[CH-]O)cc1
0.0, 6.2, 29.9, 39.7

OCCC[C-](Cl)C(F)(F)F < [O-]CCCC(Cl)C(F)(F)F < OC[CH-]CC(Cl)C(F)(F)F
0.0, 1.9, 27.4

C=C/C(C)=N\C(N)=O < CC1=NC(=N)OC1C < C=C/C(C)=N/C(N)=O < CC/C(C)=N\N=C=O < C/C=C(/C)NN=C=O < C/C=C(/C)N1NC1=O
0.0, 0.8, 1.3, 22.4, 36.5, 54.7